Computed reactant, transition state and product (electronic energies, gas phase; from a machine-learned potential, ±1 kJ/mol)

C#COCOC → COCC=C=O ([1,3] shift of a group)

12
reactant, positions in Å
C -2.45 -1.03 -1.59
C -1.63 -0.32 -1.08
O -0.73 0.45 -0.54
C 0.59 -0.17 -0.50
O 1.44 0.67 0.16
C 1.18 0.74 1.55
H -3.20 -1.63 -2.04
H 0.94 -0.28 -1.53
H 0.48 -1.14 -0.01
H 1.99 1.33 1.98
H 0.23 1.22 1.75
H 1.19 -0.26 1.99

12
transition state, 174 kJ/mol above the reactant
C -1.90 -0.76 -1.68
C -1.74 0.47 -1.57
O -1.27 1.56 -1.25
C 0.36 0.11 -0.34
O 1.47 0.01 0.30
C 1.40 -0.08 1.74
H -2.38 -1.63 -2.06
H 0.45 0.14 -1.41
H -0.57 0.06 0.19
H 2.01 0.73 2.14
H 0.37 0.02 2.07
H 1.81 -1.04 2.02

12
product, -154 kJ/mol relative to the reactant
C -0.63 0.03 -1.21
C -1.65 0.80 -0.88
O -2.53 1.49 -0.58
C 0.75 0.27 -0.66
O 1.18 -0.75 0.22
C 0.49 -0.74 1.45
H -0.83 -0.79 -1.89
H 1.47 0.28 -1.47
H 0.78 1.24 -0.16
H 0.62 0.22 1.96
H -0.57 -0.93 1.31
H 0.92 -1.53 2.06

Changing bonds at start, saddle and product (Å; atoms numbered as listed): O3-C4 1.46, 2.36, 3.50; C1-C4 3.34, 2.77, 1.51